Retro-[4+2] cycloaddition: 12 computed examples (gas phase, electronic energies; products apart; closed-shell steps only; ±3 kJ/mol)

barrier, reaction energy in kJ/mol
- N[C@@]1(O)CC=CN[C@H]1F → C=CC=N.N/C(O)=C\F: 317, +197
- ClC1=NC2=CC1OCO2 → C=O.O=C1C=CC(Cl)=N1: 15, -235
- NC1(N)COC=CC1(O)Cl → C=C(N)N.O=C/C=C(/O)Cl: 251, +107
- N[C@@H]1O[C@@H]2C[C@H]1C=N2 → C1=CN=CC1.NC=O: 140, -2
- C#CC1=C(O)CC(C)CC1=O → C#CC(=C=O)C(=C)O.C=CC: 339, +253
- O=CN1COC=C=C1S → C=NC=O.O=CC#CS: 130, +46
- CC1=C(O)SCC(N)O1 → C=CN.CC(=O)C(O)=S: 139, +50
- C=NC1=NOCCC1Cl → C=C.C=N/C(=C\Cl)N=O: 281, +238
- C=C1NSC=CC1Cl → C=C=N.S=C/C=C\Cl: 240, +126
- C#CC1=C=C(C)NCC1 → C#CC#CC(C)=N.C=C: 200, +56
- CC1=C(F)N(C)OCC1 → C=C(C)/C(F)=N/C.C=O: 87, -59
- FC1=NC2CSC2=C=N1 → N#CC1=CCS1.N#CF: 128, -46